Computed reactions, easiest found (gas phase, electronic energies; relative to separate molecules; closed-shell steps only)

reactant: C=CC(=C)OC.CC(=O)CN
product: COC1=CCC(C)(CN)OC1
barrier: 142 ± 3 kJ/mol
reaction energy: -81 ± 3 kJ/mol

reactant: C=CC(=C)OC.CN
product: CNC/C=C(\C)OC
barrier: 142 ± 2 kJ/mol
reaction energy: -63 ± 2 kJ/mol

reactant: C=CC(=C)OC.CN
product: C=C(CCNC)OC
barrier: 188 ± 2 kJ/mol
reaction energy: -68 ± 2 kJ/mol

reactant: C=CC(=C)OC.CN
product: C/C=C(\CCN)OC
barrier: 227 ± 9 kJ/mol
reaction energy: -93 ± 2 kJ/mol

reactant: C=CC(=C)OC.CN
product: CNC/C=C(/C)OC
barrier: 233 ± 2 kJ/mol
reaction energy: -55 ± 2 kJ/mol

reactant: C=CC(=C)OC.CN
product: C=C(OC)C(C)CN
barrier: 296 ± 3 kJ/mol
reaction energy: -103 ± 2 kJ/mol

reactant: C=CC(=C)OC.NCN
product: C=CC(C)(NCN)OC
barrier: 258 ± 3 kJ/mol
reaction energy: -55 ± 3 kJ/mol

reactant: C=CC(=C)OC.NCC(F)(F)F
product: CO/C(C)=C/CNCC(F)(F)F
barrier: 166 ± 4 kJ/mol
reaction energy: -57 ± 4 kJ/mol

reactant: C=CC(=C)OC.NCC(F)(F)F
product: C=C[C@@](C)(OC)[C@H](N)C(F)(F)F
barrier: 336 ± 9 kJ/mol
reaction energy: -59 ± 4 kJ/mol

reactant: C=CN(C)C.CC(=O)CCN
product: CC(=O)CCNCCN(C)C
barrier: 237 ± 3 kJ/mol
reaction energy: -50 ± 3 kJ/mol

reactant: C=CN(C)C.CC(=O)CN
product: C=C(CN)OC(C)N(C)C
barrier: 138 ± 3 kJ/mol
reaction energy: -12 ± 3 kJ/mol

reactant: C=CN(C)C.CC(=O)CN
product: CC(=O)CNC(C)N(C)C
barrier: 201 ± 3 kJ/mol
reaction energy: -65 ± 3 kJ/mol

reactant: C=CN(C)C.CC(=O)CN
product: C=C(CN)OCCN(C)C
barrier: 223 ± 3 kJ/mol
reaction energy: 13 ± 3 kJ/mol

reactant: C=CN(C)C.NCc1ccc(F)cc1
product: C[C@@H]([C@@H]1C=C(F)C=C/C1=C\N)N(C)C
barrier: 181 ± 10 kJ/mol
reaction energy: 23 ± 4 kJ/mol

reactant: C=CN(C)C.NCc1ccc(F)cc1
product: CC(NCc1ccc(F)cc1)N(C)C
barrier: 212 ± 4 kJ/mol
reaction energy: -72 ± 4 kJ/mol

reactant: C=CN(C)C.NCC1CCC1
product: CN(C)C(N)CCC1CCC1
barrier: 382 ± 3 kJ/mol
reaction energy: -92 ± 3 kJ/mol

reactant: C=CN(C)C.N#CCN
product: C[C@@H]([C@@H](N)C#N)N(C)C
barrier: 194 ± 3 kJ/mol
reaction energy: -82 ± 3 kJ/mol

reactant: C=CN(C)C.N#CCN
product: C/N=C/C/C(CN)=N\C
barrier: 324 ± 3 kJ/mol
reaction energy: -41 ± 3 kJ/mol

reactant: C=CN(C)C.NCc1ccncc1
product: CN(C)[C@@H]1C[C@H]2C=N[C@@H]1C=C2CN
barrier: 142 ± 4 kJ/mol
reaction energy: -1 ± 4 kJ/mol

reactant: C=CN(C)C.NCc1ccncc1
product: C=CN(C)CC1C=NCC=C1CN
barrier: 261 ± 4 kJ/mol
reaction energy: 39 ± 4 kJ/mol

reactant: C=CN(C)C.NCc1ccncc1
product: C=CN(C)CC1C=C(CN)CC=N1
barrier: 269 ± 4 kJ/mol
reaction energy: 33 ± 4 kJ/mol

reactant: C=CN(C)C.NCC(N)=O
product: CC(OC(=N)CN)N(C)C
barrier: 125 ± 3 kJ/mol
reaction energy: -18 ± 3 kJ/mol

reactant: C=CN(C)C.NCC(N)=O
product: CN(C)CCOC(=N)CN
barrier: 233 ± 3 kJ/mol
reaction energy: 16 ± 3 kJ/mol

reactant: C=CN(C)C.NCC(N)=O
product: CN(C)CCNCC(N)=O
barrier: 374 ± 3 kJ/mol
reaction energy: -46 ± 3 kJ/mol

reactant: C=CN(C)C.CCCN
product: CC[C@@H](N)[C@@H](C)N(C)C
barrier: 343 ± 3 kJ/mol
reaction energy: -85 ± 3 kJ/mol